Computed reactions and their energies (gas phase, no zero-point energy; reactants and products apart; closed-shell steps only; machine-learned potential)

reactant: N[C@@H]1O[C@@H]2ON21
product: N/C=N\OC=O
reaction energy: -44.5 ± 0.4 kcal/mol

reactant: N[C@@H]1O[C@@H]2ON21
product: NC1ON1C=O
reaction energy: -16.3 ± 0.4 kcal/mol


reactant: NC/C(NP)=C1\CN1
product: C=C(N)/C(CN)=N/P
reaction energy: -29.1 ± 0.6 kcal/mol

reactant: NC/C(NP)=C1\CN1
product: NC/C(=[NH+]/[PH-])C1CN1
reaction energy: 0.6 ± 0.6 kcal/mol

reactant: NC/C(NP)=C1\CN1
product: NC[C@@]1(NP)[C@H]2CN21
reaction energy: 5.9 ± 0.6 kcal/mol


reactant: C[C@@H]1C(=S)O[C@]1(C)F
product: C/C=C(/C)F.O=C=S
reaction energy: -9.9 ± 0.6 kcal/mol

reactant: C[C@@H]1C(=S)O[C@]1(C)F
product: CC(=O)F.CC=C=S
reaction energy: 14.4 ± 0.6 kcal/mol

reactant: C[C@@H]1C(=S)O[C@]1(C)F
product: C=C1OC(=S)C1C.F
reaction energy: 23.5 ± 0.6 kcal/mol


reactant: C=C(OC)C(C)(C)N
product: C=C(C)C(=C)OC.N
reaction energy: 14.6 ± 0.6 kcal/mol

reactant: C=C(OC)C(C)(C)N
product: COC(CN)=C(C)C
reaction energy: 6.9 ± 0.6 kcal/mol

reactant: C=C(OC)C(C)(C)N
product: C=COC.CC(C)=N
reaction energy: 19.2 ± 0.6 kcal/mol

reactant: C=C(OC)C(C)(C)N
product: C.C=C(OC)C(C)=N
reaction energy: 14.7 ± 0.6 kcal/mol

reactant: C=C(OC)C(C)(C)N
product: C=CC(C)(C)N.C=O
reaction energy: 16.7 ± 0.6 kcal/mol


reactant: CC1(C)OS1.ClC1(CBr)CN1
product: CC(C)(O)SN1CC1(Cl)CBr
reaction energy: -30.8 ± 0.8 kcal/mol


reactant: C1CSSCO1.COC(C)C#N
product: CO[C@@H](C)[C]N[C@H]1OCCSS1
reaction energy: 39.1 ± 0.8 kcal/mol